Computed reactions, easiest found (gas phase, no zero-point energy; reactants and products apart; closed-shell steps only; ±0.8 kcal/mol)

reactant: C[Si](C)(C)Cl.O=CO
product: C[Si](C)(C)O.O=CCl
barrier: 42.6 kcal/mol
reaction energy: 14.1 kcal/mol

reactant: C[Si](C)(C)Cl.O=CO
product: C.C[Si](C)(Cl)OC=O
barrier: 46.2 kcal/mol
reaction energy: -23.9 kcal/mol

reactant: C[Si](C)(C)Cl.O=CO
product: CC(O)O[Si](C)(C)Cl
barrier: 56.3 kcal/mol
reaction energy: -25.6 kcal/mol

reactant: C[Si](C)(Cl)CC1CC1.O=CO
product: CC1CC1.C[Si](C)(Cl)OC=O
barrier: 52.4 kcal/mol
reaction energy: -23.4 kcal/mol

reactant: C[Si](C)(Cl)CC(F)(F)F.O=CO
product: CC(F)(F)F.C[Si](C)(Cl)OC=O
barrier: 53.5 kcal/mol
reaction energy: -24.4 kcal/mol

reactant: C[Si](C)(Cl)CC(F)(F)F.O=CO
product: C[Si](CCl)(CC(F)(F)F)OCO
barrier: 62.3 kcal/mol
reaction energy: 13.8 kcal/mol

reactant: C[Si](C)(Cl)CC(F)(F)F.O=CO
product: C[Si](Cl)(CC=O)CC(F)(F)F.O
barrier: 80.0 kcal/mol
reaction energy: 10.5 kcal/mol

reactant: CC(C)(C)C[Si](C)(C)Cl.O=CO
product: CC(C)(C)CC(O)O[Si](C)(C)Cl
barrier: 62.5 kcal/mol
reaction energy: -27.7 kcal/mol

reactant: CC(C)(C)C[Si](C)(C)Cl.O=CO
product: C[C@@H](O)O[Si@](C)(Cl)CC(C)(C)C
barrier: 65.1 kcal/mol
reaction energy: -26.1 kcal/mol

reactant: CC(C)(C)C[Si](C)(C)Cl.O=CO
product: CC(C)(C)C[Si](C)(O)Cl.CC=O
barrier: 76.0 kcal/mol
reaction energy: -14.8 kcal/mol

reactant: CC(C)(C)C[Si](C)(C)Cl.O=CO
product: CC(C)(C)CC=O.C[Si](C)(O)Cl
barrier: 76.3 kcal/mol
reaction energy: -17.4 kcal/mol

reactant: C[Si](C)(C)C[Si](C)(C)Cl.O=CO
product: C[Si](C)(C)C[Si](C)(C)OC=O.Cl
barrier: 33.1 kcal/mol
reaction energy: 2.3 kcal/mol

reactant: C[Si](C)(C)C[Si](C)(C)Cl.O=CO
product: C.C[Si](C)(Cl)C[Si](C)(C)OC=O
barrier: 45.4 kcal/mol
reaction energy: -26.8 kcal/mol

reactant: C[Si](C)(C)C[Si](C)(C)Cl.O=CO
product: C[Si](C)(C)CC=O.C[Si](C)(O)Cl
barrier: 81.9 kcal/mol
reaction energy: -14.3 kcal/mol

reactant: CC(=O)C[Si](C)(C)Cl.O=CO
product: CC(O)(C[Si](C)(C)Cl)OC=O
barrier: 33.6 kcal/mol
reaction energy: -6.0 kcal/mol

reactant: CC(=O)C[Si](C)(C)Cl.O=CO
product: CC(=O)CC(O)O[Si](C)(C)Cl
barrier: 60.5 kcal/mol
reaction energy: -24.2 kcal/mol

reactant: CC(=O)C[Si](C)(C)Cl.O=CO
product: CC(=O)C[Si](C)(Cl)CC=O.O
barrier: 77.9 kcal/mol
reaction energy: 9.4 kcal/mol

reactant: CC(=O)C[Si](C)(C)Cl.O=CO
product: CC(=O)O.C[Si](C)(Cl)CC=O
barrier: 90.1 kcal/mol
reaction energy: 0.5 kcal/mol

reactant: C[Si](C)(Cl)CCC(=O)O.O=CO
product: C[Si](C)(Cl)CCC(=O)OC(O)O
barrier: 15.1 kcal/mol
reaction energy: 0.1 kcal/mol

reactant: C[Si](C)(Cl)CCC(=O)O.O=CO
product: C[Si](C)(Cl)C(CC(=O)O)C(O)O
barrier: 79.9 kcal/mol
reaction energy: -2.6 kcal/mol

reactant: C[Si](C)(Cl)CC(N)=O.O=CO
product: C[Si](C)(Cl)CC(N)(O)OC=O
barrier: 11.2 kcal/mol
reaction energy: 5.0 kcal/mol

reactant: C[Si](C)(Cl)CC(N)=O.O=CO
product: C[Si](C)(Cl)/C=C(/N)OC(O)O
barrier: 37.5 kcal/mol
reaction energy: 22.8 kcal/mol

reactant: C[Si](C)(Cl)CC(N)=O.O=CO
product: C[Si](C)(Cl)CC(=O)NC=O.O
barrier: 54.2 kcal/mol
reaction energy: 8.0 kcal/mol

reactant: C[Si](C)(Cl)CC(N)=O.O=CO
product: C[Si](C)(C)Cl.NC(=O)OC=O
barrier: 71.2 kcal/mol
reaction energy: 7.5 kcal/mol